C/N=C/B(O)O with 6 partners: lowest calculated barriers found (gas phase, no zero-point energy; reactants and products apart; machine-learned potential, ±3 kJ/mol)

barrier and reaction energy in kJ/mol
methylenetrimethylphosphorane → C/N=C/B(O)OP(C)(C)(C)C   -29   -104
hydrogen sulfide → C/[NH+]=C/[B-](O)(O)S   53   -3
formic acid → C=NC(B(O)O)C(O)O   189   2
phenol → C=NC.OB(O)Oc1ccccc1   180   -86
furan → C=N[C@H](B(O)O)[C@@H]1CC=CO1   166   -17
hydrogen fluoride → CNC(F)B(O)O   62   -35